Computed reactions, easiest found (electronic energies, gas phase; products apart; closed-shell steps only; machine-learned potential)

C=CCC[SiH3]

| product | barrier (kcal/mol) | reaction energy (kcal/mol) |
|---|---|---|
| C1CC[SiH2]C1 | 58.6 ± 0.3 | -23.4 ± 0.3 |
| CC1CC[SiH2]1 | 61.8 ± 2.0 | -5.7 ± 0.3 |
| C=CC.C=[SiH2] | 63.7 ± 0.4 | 40.5 ± 0.3 |
| C[C@H]1C[C@@H]1[SiH3] | 78.0 ± 2.0 | 2.9 ± 0.3 |
| C1=C[SiH2]CC1.[H][H] | 78.8 ± 0.3 | 9.8 ± 0.3 |
| C[C@H]1C[C@H]1[SiH3] | 80.8 ± 2.0 | 3.9 ± 0.3 |
| C=C1CC[SiH2]1.[H][H] | 85.3 ± 0.3 | 31.4 ± 0.3 |

C[SiH2]CF

| product | barrier (kcal/mol) | reaction energy (kcal/mol) |
|---|---|---|
| C[SiH](C)F | 53.1 ± 0.3 | -63.6 ± 0.3 |
| CC[SiH2]F | 57.7 ± 0.3 | -48.3 ± 0.3 |
| C=[SiH]C.F | 74.7 ± 0.3 | 24.4 ± 0.3 |
| C1C[SiH2]1.F | 90.3 ± 2.0 | 25.4 ± 0.3 |
| C=[SiH]CF.[H][H] | 93.4 ± 0.3 | 58.7 ± 0.3 |

C[C@H]1C(=O)C[C@@H]2N[C@H]12

| product | barrier (kcal/mol) | reaction energy (kcal/mol) |
|---|---|---|
| C[C@H]1C(=O)C=C[C@@H]1N | 55.9 ± 0.6 | -13.1 ± 0.6 |
| C/C=C(/O)CC1C=N1 | 61.4 ± 0.6 | 38.0 ± 0.6 |
| C=C(O)[C@H](C)[C@@H]1C=N1 | 62.1 ± 0.6 | 37.3 ± 0.6 |
| CC1CN=CCC1=O | 66.9 ± 0.6 | -11.5 ± 0.6 |
| CC1C=NCCC1=O | 66.9 ± 0.6 | -10.8 ± 0.6 |
| C[C@H]1C(O)=C[C@@H]2N[C@H]12 | 75.9 ± 0.6 | 12.3 ± 0.6 |
| CC1=C(O)C[C@@H]2N[C@H]12 | 78.2 ± 0.6 | 11.3 ± 0.6 |
| C/C=C/N/C=C\C=O | 80.7 ± 0.6 | -0.3 ± 0.6 |
| C=C[C@H]1N[C@H]1CC=O | 85.6 ± 0.6 | 25.0 ± 0.6 |
| C[C@@H]1[C@@H]2[C@@H]3C[C@@]1(O)N23 | 86.0 ± 0.6 | 36.1 ± 0.6 |

C[C@H]1C=C[C@H](C)C(=S)C1=O

| product | barrier (kcal/mol) | reaction energy (kcal/mol) |
|---|---|---|
| CC1=C[C@H]2[C@H](C)[C@@]2(S)C1=O | 59.5 ± 2.1 | 0.3 ± 0.7 |
| CC1=C2S[C@]2(O)[C@@H](C)C=C1 | 62.3 ± 0.7 | 22.0 ± 0.7 |
| C=C/C=C\C(C)C(=O)C=S | 65.8 ± 2.1 | 21.9 ± 0.7 |
| C/C=C/C=C(/C)C(=S)C=O | 70.7 ± 0.7 | 17.0 ± 0.7 |
| C.CC1=CC=CC(=O)C1=S | 71.3 ± 0.7 | 8.0 ± 0.7 |